Computed reactant, transition state and product (gas phase, electronic energies; ±0.7 kcal/mol)

CC(=S)CCC(F)=C(C)C → C=C(C)SC(C)(C)C(=C)F ([3,3] sigmatropic shift)

Reactant (Å):
C 1.354 1.551 -2.459
C 1.671 0.864 -1.165
S 2.327 1.644 0.098
C 1.303 -0.593 -1.084
C -0.222 -0.819 -1.058
C -0.902 -0.033 0.013
F -1.360 1.158 -0.470
C -1.048 -0.302 1.307
C -1.705 0.655 2.253
C -0.518 -1.570 1.907
H 0.272 1.580 -2.599
H 1.775 0.989 -3.295
H 1.737 2.566 -2.464
H 1.716 -1.113 -1.952
H 1.741 -1.016 -0.182
H -0.406 -1.882 -0.923
H -0.665 -0.536 -2.011
H -2.523 0.163 2.783
H -2.095 1.529 1.740
H -0.988 0.987 3.007
H -1.310 -2.101 2.436
H -0.091 -2.243 1.169
H 0.258 -1.339 2.639

Transition state (Å), 33 kcal/mol above it:
C 1.145 1.612 -2.162
C 1.379 0.561 -1.110
S 1.342 0.969 0.523
C 1.303 -0.787 -1.435
C -0.693 -1.317 -0.942
C -1.130 -0.325 -0.081
F -1.756 0.714 -0.694
C -0.632 -0.062 1.194
C -1.232 1.055 2.006
C -0.092 -1.212 2.002
H 0.082 1.843 -2.236
H 1.494 1.268 -3.136
H 1.667 2.531 -1.908
H 1.299 -1.088 -2.475
H 1.707 -1.501 -0.732
H -0.408 -2.269 -0.525
H -1.129 -1.337 -1.930
H -2.097 0.676 2.556
H -1.548 1.883 1.381
H -0.509 1.418 2.734
H -0.918 -1.750 2.474
H 0.484 -1.909 1.400
H 0.563 -0.835 2.785

Product (Å), at 6 kcal/mol:
C 1.078 0.990 -2.256
C 1.571 0.398 -0.969
S 1.029 1.188 0.531
C 2.436 -0.617 -0.908
C -1.804 -0.902 -0.869
C -1.416 0.151 -0.160
F -1.911 1.363 -0.488
C -0.465 0.201 0.993
C -1.084 0.977 2.157
C -0.060 -1.192 1.445
H -0.010 0.983 -2.297
H 1.469 0.436 -3.109
H 1.396 2.028 -2.332
H 2.798 -1.086 -1.814
H 2.799 -0.989 0.039
H -1.429 -1.884 -0.638
H -2.501 -0.780 -1.682
H -1.952 0.436 2.532
H -1.393 1.971 1.849
H -0.356 1.067 2.964
H -0.942 -1.767 1.732
H 0.468 -1.730 0.661
H 0.598 -1.109 2.307

Bond lengths, start to saddle to product (Å; atoms in order): C4–C5 1.54, 2.12, 4.25; S3–C8 4.08, 2.33, 1.85